Lowest calculated barriers found (gas phase, no zero-point energy; relative to separate molecules; products apart, ions in contact; closed-shell steps only; from a machine-learned potential)

reaction, reaction energy, barrier (kcal/mol)
O[C@]12CC[C@H](S1)S2>>OC(=S)CCC=S  -5.0 ± 0.6  22.2 ± 0.7
CS/C(Cl)=C/O.O=NC(=O)OO>>CSC(Cl)(C=O)ONC(=O)OO  -36.4 ± 2.2  17.8 ± 2.2
CC(C)(C)C[SH+]CN>>CC(C)(C)CSC[NH3+]  -10.7 ± 0.6  17.4 ± 0.6
CC(C)(C)C[SH+]CN>>C.C[C+](C)CSCN  34.1 ± 0.6  51.6 ± 0.6
CC[C@@H]1C[C@@]1(F)CN>>CCC1C/C1=C\N.F  19.5 ± 0.6  68.9 ± 0.6
CC[C@@H]1C[C@@]1(F)CN>>CC/C(C)=C(\F)CN  -8.1 ± 0.6  73.2 ± 0.6
CC[C@@H]1C[C@@]1(F)CN>>CCCC/C(F)=C/N  -10.7 ± 0.6  73.8 ± 2.1
CC[C@@H]1C[C@@]1(F)CN>>C=C(CC)C(F)CN  -6.2 ± 0.6  74.4 ± 0.6
CC[C@@H]1C[C@@]1(F)CN>>CCC1C=C1CN.F  37.7 ± 0.6  74.5 ± 0.6
CC[C@@H]1C[C@@]1(F)CN>>C/C=C\C(C)(F)CN  -8.6 ± 0.6  75.1 ± 0.6
CC[C@@H]1C[C@@]1(F)CN>>CC/C=C(\F)CCN  -7.4 ± 0.6  80.0 ± 2.1
C=C1CCC(C)(C)O1>>C=C(C)CCC(C)=O  2.4 ± 0.3  55.2 ± 0.4
C=C1CCC(C)(C)O1>>C=C(C)CCC(=C)O  13.8 ± 0.3  64.5 ± 0.3
C=C1CCC(C)(C)O1>>C#CCCC(C)(C)O  28.8 ± 0.3  86.0 ± 0.3
C=C1CCC(C)(C)O1>>C=C=CCC(C)(C)O  27.0 ± 0.3  89.2 ± 0.3
C=C1CCC(C)(C)O1>>CC1(C)O[C@@]2(C)C[C@@H]12  31.1 ± 0.3  93.9 ± 2.0
C=C(Cl)[C@@]1(O)CN[C@H]1C>>C=CC(O)(CN)C(=C)Cl  -4.7 ± 0.6  71.0 ± 0.6
C=C(Cl)[C@@]1(O)CN[C@H]1C>>C=C(Cl)C1=CNC1C.O  10.9 ± 0.6  74.0 ± 0.7